Calculated reactions (electronic energies, gas phase; machine-learned potential, ±2 kJ/mol)

reactant: C[C:1]#C[O:2][P:3](C)[OH:4]
product: C[CH:1]=C=[O:2].C[P:3]=[O:4]
bonds: broken O2–P3, O4–H5; formed C1–H5
barrier: 99 kJ/mol

reactant: C[C:1]#C[O:2][P:3](C)O
product: C[C:1](=C=[O:2])[P:3](C)O
bonds: broken O2–P3; formed C1–P3
barrier: 166 kJ/mol

reactant: C[C:1]#C[O:2][P:3](O)[CH3:4]
product: C[CH:1]=C=[O:2].O[P:3]=[CH2:4]
bonds: broken O2–P3, C4–H5; formed C1–H5
barrier: 167 kJ/mol

reactant: CC#C[O:1][P:2](C)[OH:3]
product: CC#C[OH:1].C[P:2]=[O:3]
bonds: broken O1–P2, O3–H4; formed O1–H4
barrier: 189 kJ/mol